Calculated reaction energies (gas phase, no zero-point energy; products apart; closed-shell steps only; ±0.5 kcal/mol)

Reactions of NCC(CN)CN

| product | reaction energy (kcal/mol) | kind |
|---|---|---|
| C=C(CN)CN.N | 13 | loss of ammonia |
| N=CC(CN)CN.[H][H] | 29 | loss of hydrogen |
| CC(N)(CN)CN | -6 |  |
| NCCC(N)CN | -2 |  |